Calculated relative energies of isomers, kJ/mol (gas phase, electronic energies; best shapes found; ±2 kJ/mol)

isomer,energy
C=NC(O)CN=C=O,0
C=NC1COC(=N)O1,32
C=NC(O)COC#N,117

isomer,energy
OBN(P)/C=C1\CC1(O)Cl,0
C[C@](O)(Cl)C(=O)[C@H]1BN1P,91
C[C@](O)(C(=O)Cl)[C@H]1BN1P,91
C=C(O)[C@](O)(Cl)[C@H]1BN1P,157
O[C@]1(Cl)C[C@@]1(O)[C@H]1BN1P,216
O[C@@]1(/C=[N+]2\[BH2-]P2)C[C@]1(O)Cl,219

isomer,energy
CC1(Cl)CNCNO1,0
C=NOC(C)(Cl)CN,21
CN1NCC(C)(Cl)O1,58

isomer,energy
CC(=S)N/C=C(/C)Br,0
CC1=N[C@H]([C@H](C)Br)S1,32
CC(=S)/N=C/C(C)Br,39
CC(=S)/N=C/CCBr,46
C/C=C\N=C(\C)SBr,60
C/C(S)=N/[C@H]1C[C@@H]1Br,98
CC(Br)C/N=C1\CS1,101

isomer,energy
CC(C)(F)CSC=O,0
CC1(F)COCSC1,39
CC(C)(F)COC=S,51
[CH2-][S+]1CC(F)(CO)C1,286

isomer,energy
CCC(=O)C(C)N(C)N,0
C/C=C(\O)C(C)N(C)N,37
CC/C(O)=C(\C)N(C)N,39